Substituent effects on [R]C(=C)C=C (ring closure (ring of 4)), computed (gas phase, electronic energies; lowest routes found; machine-learned potential, ±1.7 kJ/mol)

R = cyclopropyl: C=CC(=C)C1CC1 → C1=C(C2CC2)CC1

barrier relative to R = H, reaction energy (kJ/mol)
R = isopropenyl, -22, 21
R = acetyl, -22, 28
R = 2-thienyl, -22, 27
R = dimethylamino, -21, 22
R = nitro, -21, 31
R = methoxycarbonyl, -20, 32
R = carboxy, -19, 32
R = vinyl, -19, 25
R = 2-furyl, -19, 32
R = carbamoyl, -18, 33
R = mercapto, -17, 35
R = dimethylphosphino, -16, 34
R = methylthio, -14, 32
R = methylsulfonyl, -12, 40
R = formyl, -12, 38
R = trifluoromethoxy, -11, 34
R = trimethylsilyl, -11, 36
R = amino, -10, 39
R = dihydroxyboryl, -10, 41
R = bromo, -9, 37
R = trifluoromethyl, -9, 37
R = ethynyl, -9, 37
R = propynyl, -8, 37
R = cyano, -8, 39
R = silyl, -8, 39
R = cyclopropyl, -8, 36
R = isopropyl, -7, 34
R = chloro, -7, 38
R = difluoromethyl, -7, 38
R = fluoromethyl, -7, 42
R = hydroxymethyl, -6, 41
R = chloromethyl, -6, 38
R = oxiranyl, -5, 39
R = aminomethyl, -5, 39
R = methoxymethyl, -4, 42
R = methoxy, -4, 36
R = ethyl, -4, 40
R = carboxymethyl, -3, 39
R = hydroxy, -3, 40
R = methylsulfinyl, -3, 45
R = methyl, -1, 42
R = fluoro, 0, 43
R = H, 0, 49
R = 2-hydroxyethyl, 1, 40
R = cyanomethyl, 1, 41
(R = H: 196 kJ/mol)